Computed reactions and their energies (gas phase, electronic energies; reactants and products apart; closed-shell steps only; from a machine-learned potential)

Start: C/N=C/N[C@@H]1O[C@H]1N

| product | reaction energy (kJ/mol) |
|---|---|
| C/N=C/N=C/C(N)O | -42 ± 2 |

Start: CSc1coso[nH]1.O=NOF

| product | reaction energy (kJ/mol) |
|---|---|
| CS[C@@]1(OF)NOSO[C@@H]1N=O | -56 ± 4 |
| CSC1=NOSOC1[N+](=O)[O-].F | -348 ± 4 |

Start: C#C[C@@]1(C(=C)Cl)[C@H](O)N1C

| product | reaction energy (kJ/mol) |
|---|---|
| C#C/C(=C(/C)Cl)N(C)C=O | -139 ± 3 |
| C=C=C(C(=C)Cl)C(O)N=C | -59 ± 3 |
| C#CC(C=O)(NC)C(=C)Cl | -49 ± 3 |
| C#C[C-](C(=C)Cl)/[N+](C)=C\O | 41 ± 3 |
| C#C/C(=C(/C)Cl)C(O)N=C | -71 ± 3 |

Start: CC1=CCN=C1F

| product | reaction energy (kJ/mol) |
|---|---|
| CC1=C(F)N=CC1 | 29 ± 2 |
| Cc1cc[nH]c1F | -11 ± 2 |

Start: C[C@@H]1NC[C@@H](O)[C@@]1(O)Br

| product | reaction energy (kJ/mol) |
|---|---|
| Br.C[C@@H]1NC[C@@H](O)C1=O | 46 ± 3 |
| C[C@@H]1NC=C[C@@]1(O)Br.O | 41 ± 3 |
| CC1NCC(O)=C1Br.O | 57 ± 3 |
| CN[C@@H](C)[C@](O)(Br)C=O | 27 ± 3 |

Start: C/N=C1/CC(O)=C(C)O1

| product | reaction energy (kJ/mol) |
|---|---|
| CN=C=C/C(O)=C(/C)O | 101 ± 3 |
| C/N=C1/CC(=O)C(C)O1 | -47 ± 3 |
| CN=C=CC(O)C(C)=O | 60 ± 3 |
| C=N[C@@]12C[C@]1(O)[C@H](C)O2 | 174 ± 3 |
| C/N=C\C=C(\O)C(C)=O | 16 ± 3 |
| C=C=C(O)C/C(O)=N/C | 108 ± 3 |
| C/N=C(/C)OC(C)=C=O | 94 ± 3 |

Start: O=CC1=NCC1

| product | reaction energy (kJ/mol) |
|---|---|
| C=NC(=C)C=O | -17 ± 2 |
| [C-]#[N+]CCC=O | -25 ± 2 |
| O/C=C1\CC=N1 | 45 ± 2 |

Start: FC1=C(S)CC2=C(Cl)N2CO1

| product | reaction energy (kJ/mol) |
|---|---|
| C=N/C(Cl)=C1/CC1(S)C(=O)F | -216 ± 3 |
| C=[N+]1C(Cl)=C1C/C(S)=C(\[O-])F | 85 ± 3 |
| FC1=C(S)C[C-]2C(Cl)[N+]2=CO1 | 16 ± 3 |
| FC1=C([S-])CC2C(Cl)=[N+]2CO1 | 35 ± 9 |
| FC1=C(S)CC2[C-](Cl)[N+]2=CO1 | 32 ± 3 |